Oc1ccccn1 with 11 partners: lowest calculated barriers found (gas phase, no zero-point energy; reactants and products apart; ±3 kJ/mol)

barrier and reaction energy in kJ/mol
ozone → OC1=NC=C[C@@H]2OOO[C@H]12   51   -100
borane → B[C@@H]1C=CC=N[C@H]1O   64   30
dimethylborane → CB(C)Oc1ccccn1.[H][H]   73   -104
formonitrile oxide → OC1=N[C@@H]2C=NO[C@@H]2C=C1   85   -68
methylborane → CBC1C=CCN=C1O   120   -26
furan → OC1=N[C@@H]2C=C[C@H]1[C@H]1C=CO[C@H]12   145   29
1,3-butadiene → C=C[C@@H]1C[C@@H]2C=C[C@H]1N=C2O   146   -17
acetic acid → CC(O)(O)C1C=CC=NC1=O   163   100
1-methoxybutadiene → CO[C@@H]1C=CC[C@@]2(O)N=CC=C[C@@H]12   169   6
silane → OC1=NCC=CC1[SiH3]   177   -5
methanethiol → CSC1(O)C=CCC=N1   187   69